[R]C(C=C)N=C=O (loss of isocyanic acid): computed barriers against R (gas phase, electronic energies; products apart; closed-shell steps only; lowest routes found; ±0.7 kcal/mol)

R = dimethylamino: C=CC(N=C=O)N(C)C → C=C=CN(C)C.N=C=O

R,barrier / kcal/mol,reaction energy / kcal/mol
oxiranyl,82.2,27.7
silyl,80.8,21.8
cyclobutyl,80.9,28.4
2-oxopropyl,81.6,29.4
cyclopropyl,72.1,28.4
dimethylamino,38.4,29.4
fluoromethyl,86.1,28.1